Computed reactions, easiest found (gas phase, no zero-point energy; reactants and products apart; closed-shell steps only; ±3 kJ/mol)

Reactions of N=C1C[B-]1(CO)[O+](N)C(=O)C=S
- N=C=CB(CO)C(S)C(=O)ON: activation energy 102 kJ/mol, energy change -246 kJ/mol

---

Reactions of C[C@@H](O)C[C@@H](O)PCO
- C=P[C@H](O)C[C@@H](C)O.O: activation energy 245 kJ/mol, energy change 57 kJ/mol  (loss of water)
- CC(O)C/C=P\CO.O: activation energy 246 kJ/mol, energy change 60 kJ/mol  (loss of water)
- CC(O)/C=C/PCO.O: activation energy 317 kJ/mol, energy change 72 kJ/mol  (loss of water)
- C=CCC(O)PCO.O: activation energy 328 kJ/mol, energy change 87 kJ/mol  (loss of water)
- CC(O)CC=O.OCP: activation energy 363 kJ/mol, energy change 74 kJ/mol
- C=O.C[C@@H](O)C[C@@H](O)P: activation energy 364 kJ/mol, energy change 101 kJ/mol  (loss of formaldehyde)
- CC(O)PCO.CC=O: activation energy 413 kJ/mol, energy change 85 kJ/mol  (loss of acetaldehyde)

---

Reactions of CSC(=O)C[SiH3].Nc1ccccc1
- CS[C@@](O)(C[SiH3])[C@H]1C=CC=CC1=N: activation energy 158 kJ/mol, energy change 94 kJ/mol  (addition)
- CSC(O)(C[SiH3])Nc1ccccc1: activation energy 171 kJ/mol, energy change 11 kJ/mol  (addition)
- CSC(=O)C[SiH2]C1C=CCC=C1N: activation energy 188 kJ/mol, energy change 5 kJ/mol  (addition)
- CS/C(=C/[SiH3])OC1(N)C=CC=CC1: activation energy 211 kJ/mol, energy change 155 kJ/mol  (addition)